Calculated reactions (gas phase, electronic energies; products apart; closed-shell steps only)

reactant: C[CH:2](C(CO)=[CH2:1])[O:3][NH2:4]
product: C/[CH:2]=C(\CO)[CH3:1].[O:3]=[NH:4]
bonds: broken C2–O3, N4–H5; formed C1–H5
barrier: 195 ± 2 kJ/mol
reaction energy: +107 ± 2 kJ/mol

reactant: C=C(CO)[CH:1]([CH3:2])[O:3]N
product: C=C(CO)[CH:1]=[CH2:2].N[OH:3]
bonds: broken C1–O3, C2–H4; formed O3–H4
barrier: 254 ± 9 kJ/mol
reaction energy: +69 ± 2 kJ/mol

reactant: CC(O[NH2:3])[C:2](CO)=[CH2:1]
product: C[C@H]1O[NH:3][CH2:1][C@H:2]1CO
bonds: broken N3–H4; formed C1–N3, C2–H4
barrier: 267 ± 2 kJ/mol
reaction energy: -52 ± 2 kJ/mol

reactant: CC(ON)[C:2](=[CH2:1])[CH2:3][OH:4]
product: C[C@@H](ON)[C@@H:2]([CH3:1])[CH:3]=[O:4]
bonds: broken C3–H5, O4–H6; formed C1–H6, C2–H5
barrier: 290 ± 2 kJ/mol
reaction energy: -50 ± 2 kJ/mol